Computed reactant, transition state and product (gas phase, no zero-point energy; from a machine-learned potential, ±0.03 eV)

C=NC(=C=CN)C#CF → C#N.NC=C=C=C=CF (loss of hydrogen cyanide)

Reactant (Å):
C 2.425 -0.015 -1.334
N 1.241 0.437 -1.199
C 0.503 0.052 -0.049
C -0.724 0.515 0.106
C -1.936 0.962 0.323
N -3.127 0.312 -0.019
C 1.080 -0.829 0.934
C 1.586 -1.562 1.738
F 2.094 -2.343 2.615
H 2.982 0.285 -2.213
H 2.901 -0.681 -0.615
H -2.064 1.890 0.866
H -3.003 -0.420 -0.701
H -3.855 0.947 -0.304

Transition state (Å), 1.63 eV above it:
C 2.346 -0.094 -1.157
N 1.230 0.265 -0.931
C 0.277 -0.087 0.332
C -0.889 0.498 0.240
C -2.056 1.094 0.186
N -3.235 0.542 -0.315
C 0.881 -0.930 1.256
C 2.086 -1.417 1.170
F 2.745 -2.223 1.999
H 3.134 0.001 -1.877
H 2.702 -1.129 0.256
H -2.166 2.078 0.625
H -3.099 -0.262 -0.906
H -3.854 1.216 -0.733

Product (Å), at -0.52 eV:
C 4.814 -0.102 -3.003
N 3.908 -0.299 -2.318
C -0.575 -0.050 0.882
C -1.727 0.448 1.092
C -2.924 0.960 1.334
N -4.129 0.362 1.003
C 0.578 -0.563 0.673
C 1.760 -1.050 0.381
F 2.376 -1.933 1.198
H 5.650 0.081 -3.638
H 2.348 -0.816 -0.494
H -3.012 1.890 1.883
H -4.068 -0.371 0.316
H -4.891 0.995 0.841

Bond lengths, start to saddle to product (Å; atoms in order): C1–H11 1.09, 1.79, 3.59; N2–C3 1.42, 1.62, 5.51; C8–H11 2.84, 1.14, 1.08